Isomers by computed energy, eV (gas phase, electronic energies; best shapes found)

C=C/C(S)=N\C  0.00
C=CC(S)N=C  0.31 ± 0.02
C=NS/C=C\C  0.33 ± 0.02
C=C/C=[N+](/C)[S-]  0.42 ± 0.02
C=CC1SN1C  0.75 ± 0.02

---

C=C1S[C@H](C)[C@H](C)C1=O  0.00
C=C1SCCC(C)C1=O  0.18 ± 0.03
C=CC(C)C(=O)C(C)=S  0.92 ± 0.03
C=C/C(C)=C(/O)C(C)=S  0.96 ± 0.03
C=C/C(C)=C(\O)C(C)=S  0.97 ± 0.03
C=C[C@]1(C)C(=O)[C@]1(C)S  2.04 ± 0.03
C=C/C(C)=C(/[O-])C(C)=[SH+]  2.42 ± 0.09

---

NCC(=S)NCC(N)=O  0.00
NC1(O)CNC(=S)CN1  0.50 ± 0.03
N=C(O)CNC(=S)CN  0.59 ± 0.03
NC1(O)CN=C(S)CN1  0.96 ± 0.03
O[C@]12CN[C@](S)(CN1)N2  1.32 ± 0.03

---

BrC#CC1=NC=CCC1  0.00
BrC#CC1=N[C@H]2C[C@H]2C1  0.39 ± 0.03
C=C/C=N\C(=C)C#CBr  0.94 ± 0.03
C=C=C/N=C(\C)C#CBr  1.49 ± 0.03